Calculated relative energies of isomers, kJ/mol (electronic energies, gas phase; best shapes found)

isomer,energy
O=CC1=NC(P)CCC1,0
C[C@@H]1C[C@@H](P)N=C1C=O,5 ± 3
CCCC(P)N=C=C=O,203 ± 3

isomer,energy
C=NC1=NOCC1=C=O,0
O=C=C1CON2CN=C12,122 ± 3
C=C1C(=O)[N+](=C)/C1=N/[O-],125 ± 3
C=N/C(N=O)=C1/CC1=O,228 ± 9

isomer,energy
O=CC(C/C=C\C(F)F)[N+](=O)[O-],0
C=CC(O/C=C/[N+](=O)[O-])C(F)F,64 ± 4
C=CC(O/C=C/ON=O)C(F)F,89 ± 4
C=C[C@@H](O[C@@H]1C=[N+]([O-])O1)C(F)F,138 ± 4
C=CC(OC=C=[N+]([O-])O)C(F)F,226 ± 4

isomer,energy
O/N=C1/N=C=CCS1,0
C=CC#[N+]/C([S-])=N/O,13 ± 2
O=NC12N=C1CCS2,66 ± 3

isomer,energy
O=C(S)C1=NNCNC1=O,0
O=C1NCNN=C1C(O)=S,0
O=C(S)C1=NNCN=C1O,25 ± 3
C=N/N=C(\C(=N)O)C(=O)S,96 ± 3

isomer,energy
C[Si](O)(O)P,0
C[SiH](O)PO,145 ± 1
C[SiH]([OH2+])[P-]O,368 ± 1